Calculated barriers for different R in [R]CNC(=O)COC (electronic energies, gas phase; products apart; closed-shell steps only; lowest routes found; ±0.6 kcal/mol)

R = mercapto: COCC(=O)NCS → COC.O=C=NCS

R,barrier / kcal/mol,reaction energy / kcal/mol
H,92.1,21.1
phenoxy,95.7,23.0
2-hydroxyethyl,105.2,21.6
mercapto,108.3,23.2
bromo,108.3,23.9